Calculated reaction energies (gas phase, electronic energies; reactants and products apart; closed-shell steps only)

Start: C=C(NF)OC
1. COC1(F)CN1; energy change -152 ± 2 kJ/mol
2. COC(=N)CF; energy change -247 ± 2 kJ/mol  ([1,3] shift of a group)
3. CO/C(C)=N\F; energy change -65 ± 2 kJ/mol  ([1,3] hydrogen shift)
4. C=C([N-]F)[OH+]C; energy change 237 ± 2 kJ/mol  ([1,3] hydrogen shift)

Start: CCC(CN=N)=C1CC1
1. C=C(CC)C1CC1.N#N; energy change -264 ± 3 kJ/mol  (loss of nitrogen)
2. CCC(/C=N/N)=C1CC1; energy change -42 ± 3 kJ/mol  ([1,3] hydrogen shift)

Start: ClC1OC12CC2.S=CC1CC1
1. [S-]C(C1CC1)C1(/[O+]=C\Cl)CC1; energy change 96 ± 9 kJ/mol